Computed reactions and their energies (gas phase, no zero-point energy; products apart; closed-shell steps only)

reaction, reaction energy (kJ/mol)
C=C(NC(C)=O)C1CC1 >> C=C(/N=C(\C)O)C1CC1  41 ± 3
C=C(NC(C)=O)C1CC1 >> C=C([O-])/[NH+]=C(\C)C1CC1  144 ± 3
C=C(NC(C)=O)C1CC1 >> CC(=O)/N=C(/C)C1CC1  8 ± 3
C=C(NC(C)=O)C1CC1 >> C=C/C=C(\C)NC(C)=O  -41 ± 3
C=C(NC(C)=O)C1CC1 >> C=C(O)NC(=C)C1CC1  105 ± 3
C=C(NC(C)=O)C1CC1 >> C#CC1CC1.CC(=N)O  187 ± 3
C=C(NC(C)=O)C1CC1 >> C=C=C1CC1.CC(=N)O  225 ± 3
C=C(NC(C)=O)C1CC1 >> C.C=C(N=C=O)C1CC1  60 ± 3
N/C=C(/c1ccc(C(F)(F)F)cc1)C1CC1 >> CC/C=C(\C=N)c1ccc(C(F)(F)F)cc1  -26 ± 5
C=C(c1ccc(C#N)cc1)C1CC1 >> C=CCC(=C)c1ccc(C#N)cc1  -22 ± 4
C=C(c1ccc(C#N)cc1)C1CC1 >> C=C(C)C(=C)c1ccc(C#N)cc1  -43 ± 4
CS(=O)(=O)/C=C(\N)C1CC1 >> CS(=O)(O)=CC(=N)C1CC1  176 ± 3
CS(=O)(=O)/C=C(\N)C1CC1 >> C=S(=O)(O)/C=C(\N)C1CC1  204 ± 3
CS(=O)(=O)/C=C(\N)C1CC1 >> CS(=O)(O)=C=C(N)C1CC1  226 ± 3
CS(=O)(=O)/C=C(\N)C1CC1 >> CC[C@H]1C(=N)[C@@H]1S(C)(=O)=O  67 ± 3
CS(=O)(=O)/C=C(\N)C1CC1 >> CS(=O)(=O)CC(=N)C1CC1  8 ± 3
CS(=O)(=O)/C=C(\N)C1CC1 >> C.NC(C=S(=O)=O)=C1CC1  215 ± 3
C=C(Cc1ccccc1)C1CC1 >> C=C(/C=C1\C=CC=CC1)C1CC1  125 ± 2
C(=C\C1CC1)/c1cccs1 >> C=C/C=C\Cc1cccs1  -21 ± 3
C(=C\C1CC1)/c1cccs1 >> C=C(C)/C=C/c1cccs1  -55 ± 3
C(=C\C1CC1)/c1cccs1 >> C1=CS/C(=C/C=C2CC2)C1  114 ± 3
C(=C\C1CC1)/c1cccs1 >> C1#[SH]=C(/C=C/C2CC2)C=C1  348 ± 3
C(=C\C1CC1)/c1cccs1 >> S/C=C\C=C=CC=C1CC1  243 ± 3
C(=C\C1CC1)/c1cccs1 >> S=CC=C=C/C=C/C1CC1  203 ± 3